Lowest calculated barriers found (electronic energies, gas phase; relative to separate molecules)

reaction, reaction energy, barrier (kcal/mol)
COC(=O)/C=C/S.CS>>COC(=O)CC(S)SC,-20.1 ± 0.6,45.2 ± 0.6
COC(=O)/C=C/S.CS>>COC(O)(/C=C/S)CS,2.4 ± 0.6,77.5 ± 0.6
COC(=O)/C=C/S.CS>>COC(=O)CC(S)CS,-21.9 ± 0.6,84.5 ± 0.6
COC(=O)/C=C\Br.CS>>COC(O)(/C=C\Br)SC,5.6 ± 0.7,40.2 ± 0.6
COC(=O)/C=C\Br.CS>>COC(=O)CC(Br)SC,-27.5 ± 0.6,44.7 ± 0.6
COC(=O)/C=C\Br.CS>>CO/C(O)=C/C(Br)CS,-5.6 ± 0.6,59.1 ± 0.6
COC(=O)/C=C/CC(=O)O.CS>>COC(O)(/C=C/CC(=O)O)SC,5.9 ± 0.8,40.1 ± 0.8
COC(=O)/C=C/CC(=O)O.CS>>COC(=O)/C=C/CC(O)(O)SC,1.8 ± 0.8,41.4 ± 0.8
COC(=O)/C=C/CC(=O)O.CS>>COC(=O)C(CCC(=O)O)SC,-22.6 ± 0.8,45.4 ± 2.2
COC(=O)/C=C/CC(=O)O.CS>>COC(=O)CC(CC(=O)O)SC,-22.8 ± 0.8,45.8 ± 0.8
COC(=O)/C=C/CC(=O)O.CS>>CO/C(O)=C/C(CS)CC(=O)O,1.8 ± 0.8,59.6 ± 0.8
COC(=O)/C=C/CC(=O)O.CS>>COC(=O)C(CS)CCC(=O)O,-22.3 ± 0.8,87.3 ± 0.8
COC(=O)/C=C/P(C)C.CS>>COC(O)(/C=C/P(C)C)SC,4.4 ± 0.8,38.9 ± 0.8
COC(=O)/C=C/P(C)C.CS>>COC(=O)C(CP(C)C)SC,-21.8 ± 0.8,46.3 ± 2.1
COC(=O)/C=C/P(C)C.CS>>COC(=O)CC(SC)P(C)C,-21.6 ± 0.8,46.5 ± 0.8
COC(=O)/C=C/P(C)C.CS>>COC(=O)[C@H](C)[C@@H](S)P(C)C,-23.9 ± 0.8,72.7 ± 2.1